[4+2] cycloaddition, calculated reaction energy (gas phase, no zero-point energy; relative to separate molecules; machine-learned potential, ±0.04 eV)

(reaction energy; eV)
ClC=C=C=CBr.N=C(Cl)C=O | O=C[C@@]1(Cl)N[C@@H](Br)C#C[C@@H]1Cl | 0.00
C=COC.Nc1ccc(CC(=O)F)cc1 | CO[C@@H]1C[C@H]2C=C(N)[C@@H]1C=C2CC(=O)F | 0.08
C#N.O=C(F)Cc1ccco1 | O=C(F)C[C@@]12C=C[C@@H](N=C1)O2 | 0.57
O=C(F)CF.c1ccoc1 | FC[C@@]1(F)O[C@@H]2C=C[C@H]1O2 | 0.45
O=C(F)Cc1cccs1.c1cc[nH]c1 | F[C@@]1(Cc2cccs2)O[C@@H]2C=C[C@H]1N2 | 0.78
CCC(=O)F.Oc1ccccc1 | CC[C@@]1(F)O[C@H]2C=C[C@@H]1C=C2O | 1.44